Computed reactions and their energies (gas phase, no zero-point energy; reactants and products apart; machine-learned potential, ±0.03 eV)

Start: N=CN.Nc1ccccc1

| product | reaction energy (eV) |
|---|---|
| N=C1C=CC=CC1C(N)N | 0.68 |
| NC1=C[C@@H]2C=C[C@H]1N[C@H]2N | 1.01 |
| N=CNC1(N)C=CC=CC1 | 0.74 |
| N=CNC1CC=CC=C1N | 0.41 |
| N=C(N)[C@H]1C=C[C@H](N)C=C1 | 0.59 |
| N/C=N/C1C=C(N)C=CC1 | 0.67 |

Start: N=CO.Nc1ccccc1

| product | reaction energy (eV) |
|---|---|
| N=C1C=CC=C[C@@H]1[C@H](N)O | 0.54 |
| NC1=CC=CC(NC=O)C1 | 0.01 |
| NC1=CC(NC=O)CC=C1 | 0.09 |
| NC1=C[C@@H]2C=C[C@H]1N[C@@H]2O | 0.98 |
| N=C(O)C1C=CCC=C1N | 0.35 |
| NC1(/N=C/O)C=CCC=C1 | 0.84 |

Start: N#CC=N.Nc1ccccc1

| product | reaction energy (eV) |
|---|---|
| N#C[C@@H](N)[C@@H]1C=CC=CC1=N | 0.09 |
| N=CC(=N)Nc1ccccc1 | -0.84 |
| N#CC(=N)C1(N)C=CCC=C1 | 0.38 |
| N=C=C=NC1CC=CC=C1N | 2.25 |

Start: B.N=Cc1ccncc1

| product | reaction energy (eV) |
|---|---|
| BC1C=NCC=C1C=N | -0.12 |
| BC1C=NC=C/C1=C/N | -0.23 |

Start: B.N=CC1CCC1

| product | reaction energy (eV) |
|---|---|
| N=CC1BCCC1.[H][H] | -1.25 |
| BCC(C=N)CC | -1.65 |

Start: C1=CCC=C1.N=Cc1ccccc1

| product | reaction energy (eV) |
|---|---|
| N=CC1=C[C@@H]2C=C[C@H]1[C@@H]1C=CC[C@H]21 | 0.03 |
| N=CC1=C[C@@H]2[C@H](C=C1)[C@H]1C=C[C@@H]2C1 | 0.15 |
| N=C[C@]12C=C[C@H](C=C1)[C@@H]1C=CC[C@@H]12 | 0.32 |
| N=Cc1cccc(C2C=CCC2)c1 | -0.90 |
| N=CC1=CC(C2=CCC=C2)C=CC1 | 0.32 |